Calculated reactions, lowest barriers found (gas phase, electronic energies; reactants and products apart; closed-shell steps only)

# C=[N+](C)[O-].C[Si](C)(Cl)CO

| product | barrier (kcal/mol) | reaction energy (kcal/mol) | kind |
|---|---|---|---|
| CN(O)COC[Si](C)(C)Cl | 24.0 ± 0.7 | -16.6 ± 0.7 | addition |
| CN(CCO)O[Si](C)(C)Cl | 32.9 ± 0.7 | -50.1 ± 0.7 |  |

* * *

# C=C(OC)C(=N)[SiH3]

| product | barrier (kcal/mol) | reaction energy (kcal/mol) | kind |
|---|---|---|---|
| C/[O+]=C(/C)C(=N)[SiH2-] | 56.4 ± 0.5 | +38.9 ± 0.5 | [1,4] hydrogen shift |
| C/[O+]=C(\C)C(=N)[SiH2-] | 59.0 ± 0.6 | +42.5 ± 2.1 | [1,4] hydrogen shift |
| C=C([O-])/C([SiH3])=[NH+]\C | 63.2 ± 0.5 | +15.6 ± 0.5 | [1,4] shift of a group |
| C=C(/C=N/[SiH3])OC | 87.8 ± 2.1 | -11.2 ± 0.5 |  |
| C=COC.N#C[SiH3] | 98.4 ± 0.5 | +0.6 ± 0.5 |  |

* * *

# CC#CC[Si](C)(C)Cl.N

| product | barrier (kcal/mol) | reaction energy (kcal/mol) | kind |
|---|---|---|---|
| C/C=C(\N)C[Si](C)(C)Cl | 86.6 ± 2.1 | -29.3 ± 0.6 | addition |

* * *

# C=C(C)/C=C(/C)C(O)NN

| product | barrier (kcal/mol) | reaction energy (kcal/mol) | kind |
|---|---|---|---|
| CC(C)=C/C(C)=C(\O)NN | 38.0 ± 0.7 | -5.7 ± 0.7 | [1,5] hydrogen shift |
| C=C(C)/C=C(C)\C=N\N.O | 56.1 ± 0.7 | +0.7 ± 0.7 | loss of water |
| CC1=C[C@H](C)CO[C@H]1NN | 68.1 ± 0.7 | -13.2 ± 0.7 |  |
| C=C(C=C(C)C)C(O)NN | 85.9 ± 0.7 | -1.2 ± 0.7 | [1,5] hydrogen shift |